Calculated reactions and barriers (electronic energies, gas phase; relative to separate molecules; ±0.9 kcal/mol)

reactant: CN1N[CH:3]=[C:4]1Cl.NSC(N=[CH2:1])=[S:2]
product: CN1N[C@@H:3]2[S:2]C(SN)=N[CH2:1][C@:4]12Cl
bonds: formed C1-C4, S2-C3
reaction energy: -47.1 kcal/mol
barrier: 14.2 kcal/mol